Ring closure (ring of 4), calculated (gas phase, no zero-point energy; closed-shell steps only; from a machine-learned potential)

(barrier; kcal/mol)
C=[O+]CBr | C1OC[Br+]1 | 22.0 ± 0.3
CC(=C/[SiH3])/C=C/CO | CC1=C[C@H](CO)[C@@H]1[SiH3] | 41.9 ± 0.6
C=CC=C=C(F)OC | CO/C(F)=C1\C=CC1 | 39.3 ± 0.6
C=NC(=C)C1=CNC1F | C=NC1=C2[C@@H](C1)N[C@H]2F | 56.6 ± 0.6
C/C(C(=O)O)=C(/Cl)C(F)=C=S | CC1(C(=O)O)C(=S)C(F)=C1Cl | 18.1 ± 0.8
C=C(C)/C(OC)=C(\C)S | COC1=C(C)CC1(C)S | 38.8 ± 0.6
C/C=C(\C)C(=C=N)C(C)=O | CC(=O)C1=C(C)C(C)C1=N | 31.0 ± 0.7
C/C=N/C(=C\OC)N=O | CO[C@H]1C(N=O)=N[C@H]1C | 52.6 ± 2.1
CC(C)=C/C=C(/N)Br | CC1(C)C=CC1(N)Br | 45.5 ± 0.6
CC/C(C)=C/N=C\S | CC[C@]1(C)C=N[C@@H]1S | 55.1 ± 0.6
C=C=C(Cl)/C(C)=C\F | C=C1C(Cl)=C(C)C1F | 39.4 ± 0.6
C=NC(=C)C1=CNC1F | C=NC1=C2[C@H](F)N[C@H]2C1 | 52.8 ± 0.6